Loss of chloride, calculated (electronic energies, gas phase; products in contact; closed-shell steps only; ±0.02 eV)

reaction energy in eV
C/C(=C(/[O-])Cl)C(F)F | C=C(C=O)C(F)F.[Cl-] | 0.06
CSC(N)/C(C)=C/Cl | CSC1[NH2+]C=C1C.[Cl-] | 2.23
C/C(=C(/[O-])Cl)C(F)F | C/C(=C\F)C(=O)F.[Cl-] | -0.23
C/C(=C(/[O-])Cl)C(F)F | OC1=C(C(F)F)C1.[Cl-] | 1.38